[R]c1ccccn1 with hydrogen sulfide (addition): calculated barriers against R (electronic energies, gas phase; relative to separate molecules; closed-shell steps only; lowest routes found; machine-learned potential, ±3 kJ/mol)

R = chloromethyl: ClCc1ccccn1.S → SC1C=NC(CCl)=CC1

barrier, reaction energy (kJ/mol)
- isopropenyl  262  49
- chloromethyl  263  54
- carboxy  285  72
- acetyl  266  59
- dimethylphosphino  261  51